Isomers by computed energy, kJ/mol (gas phase, no zero-point energy; best shapes found)

C=CC(=O)CC(=O)CCl < O=C1CCO/C(=C\Cl)C1 < C=C/C(O)=C\C(=O)CCl < C=CC(=O)C/C(O)=C\Cl < C=C=C1CC(O)(CCl)O1
0, 6 ± 3, 21 ± 3, 36 ± 3, 158 ± 3

---

CC(=O)N(C)N < C=C(O)N(C)N < CN1NC1(C)O < C=C([O-])[NH+](C)N
0, 107 ± 2, 111 ± 2, 158 ± 2

---

COC(=O)/C(O)=C\C=O < COC(=O)C(=O)CC=O < COC(=O)C(=O)/C=C/O < COC1(O)OC=CC1=O
0, 1 ± 2, 8 ± 2, 33 ± 2

---

CSCN1CCN=C1C < CSC1NCCN=C1C < C=C1NCCNC1SC < CS[C@@H]1N2CCN[C@@]12C < CS/C=[N+]1\CCN[C-]1C
0, 9 ± 3, 41 ± 3, 81 ± 3, 155 ± 3

---

C=C1C[C@@H](C)O[C@@H]1C < C=C(/C=C/C)C(C)O < C[C@@H]1C=C([C@H](C)O)C1
0, 33 ± 1, 74 ± 1

---

C1CC2CCN2C1 < C=CCC1CCN1 < [CH-]1C[NH+]2CCCC12
0, 54 ± 2, 273 ± 2

---

CCCC/C(N)=N\S < CCCC/C=N/SN < CCCCC(N)N=S < CCCC1C(N)[NH+]1[S-] < CCCCC1NN1S
0, 45 ± 9, 109 ± 9, 139 ± 9, 193 ± 9

---

C/N=C1\C(=O)OC1(C)C=N < CC#CN/C(=N\C)C(=O)O < C/N=C/C(=O)OC(C)=C=N < CN=C=C(O)OC(C)=C=N
0, 38 ± 3, 74 ± 3, 243 ± 3

---

C=C/C(=C/C)CC(N)=O < C=CC(=C)C(C)OC=N < C=C=C1C[C@@H](N)O[C@H]1C < C=C=C(C)C(C)OC=N < C=C=C(C=C)CC(N)O < C=C=C(CC=N)C(C)O < C=C=C(/C=C/N)C(C)O < C=COC(N)CC#CC < N[C@@H]1C[C@@]23C[C@@H]2C[C@@H]3O1
0, 110 ± 3, 129 ± 3, 158 ± 3, 170 ± 3, 172 ± 3, 173 ± 3, 203 ± 3, 245 ± 3

---

C[S+](O)C(=O)/C=C(\[O-])C#N < CS(=O)C(=O)/C=C(\O)C#N < CS(=O)C(=O)CC(=O)C#N
0, 4 ± 3, 22 ± 3